Computed reactant, transition state and product (electronic energies, gas phase; ±3 kJ/mol)

C/C=C/NC(C)C1CC1 → C=CC1CC1.CCC=N

24
reactant, positions in Å
C 1.359 3.427 -0.184
C 0.201 2.529 0.105
C -0.124 1.472 -0.638
N -1.216 0.616 -0.305
C -0.838 -0.626 0.397
C -0.337 -0.323 1.798
C 0.150 -1.477 -0.366
C 0.078 -2.968 -0.230
C -0.346 -2.306 -1.515
H 2.054 3.455 0.658
H 1.027 4.452 -0.356
H 1.907 3.093 -1.064
H -0.414 2.749 0.970
H 0.464 1.241 -1.526
H -1.684 0.343 -1.159
H -1.767 -1.200 0.481
H 0.593 0.245 1.759
H -0.148 -1.252 2.334
H -1.073 0.262 2.347
H 1.140 -1.050 -0.469
H 0.998 -3.533 -0.230
H -0.700 -3.369 0.402
H -1.406 -2.272 -1.728
H 0.287 -2.423 -2.381

24
transition state, 216 kJ/mol above the reactant
C 0.617 3.532 0.602
C -0.250 2.319 0.395
C -0.297 1.643 -0.833
N -1.073 0.583 -0.945
C -0.339 -0.864 0.471
C 0.384 -0.127 1.420
C 0.325 -1.778 -0.484
C 0.058 -3.259 -0.329
C -0.493 -2.513 -1.508
H 1.010 3.571 1.617
H 0.054 4.453 0.438
H 1.463 3.529 -0.083
H -1.166 2.276 0.976
H 0.490 1.854 -1.560
H -0.862 0.082 -1.804
H -1.369 -1.106 0.691
H 1.463 -0.247 1.422
H -0.057 -0.014 2.404
H 0.276 1.156 1.013
H 1.334 -1.505 -0.765
H 0.879 -3.941 -0.492
H -0.632 -3.550 0.449
H -1.555 -2.308 -1.517
H -0.054 -2.700 -2.476

24
product, +45 kJ/mol relative to the reactant
C -0.551 3.666 0.219
C -0.964 2.229 0.530
C -1.016 1.402 -0.712
N -2.098 0.867 -1.117
C 0.659 -1.288 0.952
C 1.419 -0.588 1.795
C 1.167 -2.021 -0.219
C 0.533 -3.341 -0.585
C 0.294 -2.139 -1.445
H -0.445 4.246 1.133
H -1.295 4.153 -0.410
H 0.403 3.694 -0.310
H -1.943 2.197 1.006
H -0.072 1.301 -1.257
H -1.939 0.364 -1.989
H -0.413 -1.338 1.115
H 2.490 -0.515 1.658
H 0.989 -0.076 2.643
H -0.236 1.781 1.211
H 2.232 -1.938 -0.392
H 1.181 -4.117 -0.961
H -0.280 -3.683 0.038
H -0.681 -1.676 -1.394
H 0.776 -2.097 -2.409

Changing bonds at start, saddle and product (Å; atoms numbered as listed): N4-C5 1.48, 2.15, 4.06; C6-H19 1.09, 1.35, 2.95; C2-H19 3.43, 1.42, 1.09


CC([SiH2]N)/C(S)=N\CO → CC([SiH2]N)C(=S)NCO ([1,3] hydrogen shift)

21
reactant, positions in Å
C 1.734 0.640 -0.798
C 0.449 0.388 -0.000
Si 0.806 -0.699 1.514
N 1.583 -2.179 1.170
C -0.656 -0.230 -0.807
S -0.116 -1.484 -1.946
N -1.909 -0.003 -0.740
C -2.361 1.030 0.183
O -2.057 2.326 -0.289
H 2.465 1.147 -0.170
H 1.540 1.268 -1.666
H 2.185 -0.289 -1.145
H 0.082 1.344 0.375
H 1.715 0.060 2.394
H -0.491 -0.945 2.177
H 1.184 -2.837 0.521
H 2.586 -2.241 1.186
H -1.366 -1.816 -2.284
H -1.890 0.949 1.163
H -3.436 0.905 0.303
H -2.433 2.402 -1.170

21
transition state, 95 kJ/mol above the reactant
C 1.829 0.700 -0.753
C 0.526 0.417 0.001
Si 0.863 -0.675 1.524
N 1.641 -2.151 1.177
C -0.485 -0.283 -0.821
S -0.172 -1.552 -1.948
N -1.785 -0.128 -0.782
C -2.446 0.857 0.051
O -2.234 2.179 -0.394
H 2.540 1.207 -0.102
H 1.648 1.332 -1.621
H 2.282 -0.227 -1.103
H 0.092 1.351 0.366
H 1.749 0.092 2.420
H -0.450 -0.919 2.155
H 1.252 -2.772 0.485
H 2.645 -2.203 1.188
H -1.739 -1.165 -1.719
H -2.064 0.823 1.072
H -3.506 0.606 0.063
H -2.572 2.246 -1.289

21
product, -57 kJ/mol relative to the reactant
C 1.848 0.636 -0.777
C 0.514 0.348 -0.088
Si 0.810 -0.721 1.460
N 1.662 -2.168 1.162
C -0.460 -0.393 -0.942
S -0.010 -1.566 -2.022
N -1.775 -0.130 -0.751
C -2.342 0.881 0.103
O -2.143 2.195 -0.360
H 2.503 1.189 -0.102
H 1.698 1.234 -1.676
H 2.344 -0.286 -1.070
H 0.071 1.290 0.241
H 1.609 0.075 2.411
H -0.525 -1.016 2.023
H 1.362 -2.753 0.397
H 2.668 -2.155 1.219
H -2.396 -0.691 -1.312
H -1.890 0.849 1.090
H -3.402 0.647 0.200
H -2.530 2.271 -1.236

Changing bonds at start, saddle and product (Å; atoms numbered as listed): S6-H18 1.34, 1.63, 2.64; N7-H18 2.44, 1.40, 1.01


C=CC1CCCON1 → C=CC(N)CCC=O

19
reactant, positions in Å
C -0.117 2.582 -1.594
C 0.322 1.825 -0.590
C 0.028 0.366 -0.457
C -0.652 0.040 0.870
C -0.765 -1.470 1.059
C 0.572 -2.130 0.777
O 1.029 -1.765 -0.514
N 1.311 -0.352 -0.471
H 0.109 3.637 -1.646
H -0.720 2.161 -2.389
H 0.930 2.260 0.196
H -0.608 0.037 -1.288
H -0.046 0.467 1.673
H -1.633 0.515 0.904
H -1.507 -1.875 0.368
H -1.093 -1.706 2.073
H 1.320 -1.832 1.517
H 0.492 -3.215 0.759
H 1.753 -0.204 -1.372

19
transition state, 254 kJ/mol above the reactant
C -0.132 2.664 -1.461
C 0.269 1.999 -0.380
C 0.297 0.492 -0.290
C -0.485 -0.003 0.925
C -0.855 -1.484 0.864
C 0.274 -2.425 0.428
O 0.331 -2.643 -0.917
N 1.700 0.144 -0.140
H -0.144 3.744 -1.482
H -0.469 2.143 -2.348
H 0.613 2.527 0.501
H -0.130 0.083 -1.212
H 0.129 0.196 1.806
H -1.400 0.584 1.027
H -1.680 -1.632 0.165
H -1.212 -1.801 1.844
H 1.257 -1.955 0.651
H 0.266 -3.373 0.979
H 2.097 0.078 -1.081

19
product, -124 kJ/mol relative to the reactant
C 0.033 2.920 -0.743
C 0.438 1.883 -0.012
C 0.198 0.452 -0.385
C -0.702 -0.214 0.656
C -1.000 -1.683 0.355
C 0.152 -2.601 0.654
O 0.627 -3.378 -0.141
N 1.490 -0.241 -0.432
H 0.220 3.938 -0.434
H -0.500 2.772 -1.673
H 0.981 2.042 0.914
H -0.326 0.436 -1.351
H -0.224 -0.125 1.636
H -1.641 0.337 0.701
H -1.306 -1.829 -0.682
H -1.823 -2.011 0.998
H 1.411 -1.129 -0.910
H 0.548 -2.543 1.683
H 2.151 0.314 -0.960

Bond lengths, start to saddle to product (Å; atoms in order): C6-H17 1.09, 1.11, 2.49; O7-N8 1.44, 3.20, 3.27; N8-H17 2.48, 2.29, 1.01